Hydrogen transfer between molecules, calculated (gas phase, electronic energies; relative to the pair in contact; products in contact; ±3 kJ/mol)

(reaction energy; kJ/mol)
C=CC(C)=O.C=[N+]([O-])[O-] | C=CC(=C)[O-].C[N+](=O)[O-] | 23
C=C(C)CS(=O)(=O)Cl.C=[N+]([O-])[O-] | C=C([CH2-])CS(=O)(=O)Cl.C[N+](=O)[O-] | 112
C=C(C)CS(=O)(=O)Cl.C=[N+]([O-])[O-] | C[N+](=O)[O-].[CH-]=C(C)CS(=O)(=O)Cl | 157
C=CC(C)=O.C=[N+]([O-])[O-] | C[N+](=O)[O-].[CH-]=CC(C)=O | 131